Loss of ethylene, calculated (gas phase, electronic energies; products apart; closed-shell steps only; from a machine-learned potential, ±3 kJ/mol)

(reaction energy; kJ/mol)
C=C(OCC)C(C)(N)C(=S)Cl>>C=C.CC(=O)C(C)(N)C(=S)Cl  +38
C=C(F)N(CC)CSC>>C=C.CSC/N=C(/C)F  +40
CCNC1=C([SiH3])C1>>C=C.N=C1CC1[SiH3]  +64
CCN(OC)C(=O)O>>C=C.CON=C(O)O  +143
CCN(C(=O)O)C(C)(C)C>>C=C.CC(C)(C)N=C(O)O  +158
CCNC(=O)O>>C=C.N=C(O)O  +169
C=C(OCC)C(C)(N)C(=S)Cl>>C=C.C=C(O)C(C)(N)C(=S)Cl  +81
CCN(OC(F)(F)F)C(=O)O>>C=C.O=C(O)NOC(F)(F)F  +107
C=C(F)N(CC)CSC>>C=C.C=C(F)NCSC  +84
CCN(C(=O)O)C(C)C>>C=C.CC(C)NC(=O)O  +83
CCC(N)(CNC)COC>>C=C.CNC[C-]([NH3+])COC  +347
C=C[C@@]1(N)[C@@H](C)OCC1(C)C>>C=C.CC1OCC(C)(C)C1=N  +66